Calculated reaction path (gas phase, electronic energies; ±1.5 kcal/mol)

[SiH3][C@H]1C[C@H]1Cc1ccccc1 → C=C(C[SiH3])Cc1ccccc1

Reactant (Å):
C -0.42 1.02 2.88
C -1.30 0.89 1.65
C 0.16 1.24 1.52
Si -2.02 -0.74 1.15
C 1.15 0.24 0.96
C 0.96 -0.05 -0.51
C 1.14 -1.34 -0.99
C 0.98 -1.63 -2.34
C 0.62 -0.62 -3.23
C 0.43 0.67 -2.76
C 0.60 0.95 -1.41
H -0.15 0.11 3.40
H -0.58 1.88 3.52
H -1.97 1.73 1.49
H 0.36 2.27 1.26
H -2.34 -0.78 -0.29
H -3.27 -0.98 1.91
H -1.08 -1.83 1.47
H 2.16 0.62 1.13
H 1.07 -0.69 1.51
H 1.41 -2.13 -0.31
H 1.12 -2.64 -2.70
H 0.48 -0.85 -4.28
H 0.15 1.46 -3.44
H 0.44 1.96 -1.06

Transition state (Å), 67.4 kcal/mol above it:
C 0.15 1.87 2.72
C -1.47 0.10 1.81
C -0.19 0.81 1.80
Si -1.99 -1.38 0.85
C 1.00 0.12 1.13
C 0.89 -0.03 -0.36
C 0.96 -1.28 -0.97
C 0.85 -1.41 -2.36
C 0.69 -0.28 -3.15
C 0.63 0.98 -2.55
C 0.73 1.10 -1.17
H -0.62 2.33 3.32
H 1.09 2.38 2.60
H -2.26 0.62 2.35
H -0.75 1.45 1.01
H -2.18 -1.16 -0.60
H -3.28 -1.81 1.42
H -1.01 -2.49 1.00
H 1.90 0.70 1.36
H 1.14 -0.85 1.60
H 1.08 -2.17 -0.36
H 0.90 -2.39 -2.81
H 0.60 -0.38 -4.22
H 0.51 1.86 -3.16
H 0.70 2.08 -0.72

Product (Å), at -8.5 kcal/mol:
C 0.39 1.38 2.66
C -1.37 0.14 1.42
C 0.06 0.52 1.69
Si -1.80 -1.63 1.88
C 1.11 -0.14 0.84
C 0.88 0.06 -0.64
C 0.79 -1.02 -1.51
C 0.57 -0.83 -2.87
C 0.43 0.46 -3.38
C 0.52 1.55 -2.52
C 0.74 1.35 -1.16
H -0.36 1.85 3.27
H 1.43 1.63 2.85
H -2.04 0.80 1.97
H -1.59 0.27 0.35
H -1.03 -2.59 1.06
H -3.24 -1.86 1.64
H -1.49 -1.87 3.30
H 2.09 0.25 1.12
H 1.13 -1.21 1.04
H 0.89 -2.03 -1.12
H 0.51 -1.68 -3.53
H 0.26 0.61 -4.43
H 0.41 2.55 -2.91
H 0.79 2.20 -0.49

Changing bonds at start, saddle and product (Å; atoms numbered as listed): C1–C2 1.52, 2.56, 2.48; C3–H15 1.08, 1.15, 2.14; C2–H15 2.20, 1.73, 1.09